Reactions found by calculation (gas phase, electronic energies; reactants and products apart; closed-shell steps only)

CP(C)/[N:1]=[CH:2]/S.C[NH:4]C(ON)=[CH2:3]>>CP(C)[NH:1][CH:2](S)[CH2:3]/C(ON)=[N:4]/C
broken N4–H5; formed N1–H5, C2–C3
barrier 73 ± 4 kJ/mol, reaction energy -94 ± 4 kJ/mol

CCCC(C)(CCC)/[N:1]=C/[NH2:2]>>CCCC(C)(CCC)[NH:1]C=[NH:2]
broken N2–H3; formed N1–H3
barrier 199 ± 3 kJ/mol, reaction energy 4 ± 3 kJ/mol

CCC[C:1](C)(/N=[CH:4]/N)[CH2:2][CH2:3]C>>CCC/[C:1](C)=N/[CH2:4]N.C[CH:3]=[CH2:2]
broken C1–C2, C3–H5; formed C4–H5
barrier 270 ± 3 kJ/mol, reaction energy 129 ± 3 kJ/mol

CCC[C:1](CCC)([CH3:2])/[N:3]=C/N>>CCC[C:1](CCC)=[CH2:2].NC=[NH:3]
broken C1–N3, C2–H4; formed N3–H4
barrier 299 ± 3 kJ/mol, reaction energy 76 ± 3 kJ/mol

C[C@@H]1CN1[C@@H:1](C)[CH2:2][Cl:3]>>CC1CN1[C:1](C)=[CH2:2].[ClH:3]
broken C1–H4, C2–Cl3; formed Cl3–H4
barrier 270 ± 2 kJ/mol, reaction energy 71 ± 2 kJ/mol

C[C@@H](CCl)[N:1]1C[C@H:2]1[CH3:3]>>CC(CCl)[NH:1]C[CH:2]=[CH2:3]
broken N1–C2, C3–H4; formed N1–H4
barrier 290 ± 2 kJ/mol, reaction energy -21 ± 2 kJ/mol

CC[C:2](C#CCl)([BH2:1])[CH2:3]C>>CC[CH:2](C#CCl)[BH:1][CH2:3]C
broken B1–H4, C2–C3; formed B1–C3, C2–H4
barrier 150 ± 3 kJ/mol, reaction energy -39 ± 3 kJ/mol

B[C:1](C#[C:2]Cl)(CC)[CH2:3][CH3:4]>>B[C:1](=C=[CH:2]Cl)CC.[CH2:3]=[CH2:4]
broken C1–C3, C4–H5; formed C2–H5
barrier 198 ± 3 kJ/mol, reaction energy 63 ± 3 kJ/mol

BC(CC)([C:1]#[C:2]Cl)[CH2:3]C>>B[C@@]1(CC)/[C:1](=[CH:2]\Cl)[C@H:3]1C
broken C3–H4; formed C1–C3, C2–H4
barrier 337 ± 9 kJ/mol, reaction energy -37 ± 3 kJ/mol

CCC[C:1]1([Br:2])[O:3][PH:4]1>>CCC[C:1](=[O:3])[PH:4][Br:2]
broken C1–Br2, O3–P4; formed Br2–P4
barrier 151 ± 2 kJ/mol, reaction energy -98 ± 2 kJ/mol

CCC[C:1]1(Br)P[O:2]1>>CCC/[C:1](Br)=[PH+]\[O-:2]
broken C1–O2
barrier 153 ± 2 kJ/mol, reaction energy -20 ± 2 kJ/mol

CCC[C:1]1([Br:2])O[PH:3]1>>CCC[C:1]1=[P:3]O1.[BrH:2]
broken C1–Br2, P3–H4; formed Br2–H4
barrier 172 ± 2 kJ/mol, reaction energy 148 ± 2 kJ/mol

CC[CH2:1][C:2]1([Br:3])OP1>>CC/[CH:1]=[C:2]1/OP1.[BrH:3]
broken C1–H4, C2–Br3; formed Br3–H4
barrier 190 ± 2 kJ/mol, reaction energy 114 ± 2 kJ/mol

CC[CH2:1][C:2]1(Br)P[O:3]1>>CC/[CH:1]=[C:2](\Br)P[OH:3]
broken C1–H4, C2–O3; formed O3–H4
barrier 225 ± 2 kJ/mol, reaction energy -56 ± 2 kJ/mol

NSC(=O)[C:4]#C[NH:3][NH:2][CH3:1]>>NSC(=O)[CH:4]=C=[NH:3].[CH2:1]=[NH:2]
broken C1–H5, N2–N3; formed C4–H5
barrier 136 ± 3 kJ/mol, reaction energy -86 ± 3 kJ/mol

CNN[C:1]#C[C:2](=O)[S:3][NH2:4]>>CNN[CH:1]=C=[C:2]=O.[S:3]=[NH:4]
broken C2–S3, N4–H5; formed C1–H5
barrier 186 ± 3 kJ/mol, reaction energy 143 ± 9 kJ/mol

CN[NH:1]C#CC(SN)=[O:2]>>CN[N:1]=C=C=C(SN)[OH:2]
broken N1–H3; formed O2–H3
barrier 196 ± 3 kJ/mol, reaction energy 37 ± 3 kJ/mol

NOC1=[CH:1][CH2:2]N=C1Br>>NOC1=C(Br)N=[CH:2][CH2:1]1
broken C2–H3; formed C1–H3
barrier 145 ± 2 kJ/mol, reaction energy 27 ± 2 kJ/mol

NOC1=C[CH2:1][N:2]=C1Br>>NOc1c[cH:1][nH:2]c1Br
broken C1–H3; formed N2–H3
barrier 160 ± 2 kJ/mol, reaction energy -24 ± 2 kJ/mol

NC(C#[CH:3])=[C:4]=O.OC1([C:2]#[CH:1])CC1>>NC1=C=[CH:3][CH:1]=[C:2](C2(O)CC2)[C:4]1=O
formed C1–C3, C2–C4
barrier 102 ± 4 kJ/mol, reaction energy -241 ± 9 kJ/mol

C#CC1([OH:1])CC1.NC(=C=O)[C:3]#[CH:2]>>C#CC1([O:1][C:3](C(N)=C=O)=[CH2:2])CC1
broken O1–H4; formed O1–C3, H4–C2
barrier 190 ± 4 kJ/mol, reaction energy -157 ± 4 kJ/mol

C#CC1(O)C[CH2:1]1.NC(C#[CH:2])=[C:3]=O>>C#C[C@]1(O)C[C@@H:1]1[C:3](=O)C(N)=C=[CH2:2]
broken C1–H4; formed C1–C3, H4–C2
barrier 241 ± 4 kJ/mol, reaction energy -181 ± 4 kJ/mol